Calculated relative energies of isomers, kcal/mol (electronic energies, gas phase; best shapes found; ±0.6 kcal/mol)

C/C=C/C1=C(C(C)=O)CCC1  0.0
CC#C[C@H]1CCC[C@@H]1C(C)=O  18.3
CC#CC1CCC/C1=C(\C)O  26.2
C=C=C1[C@H]2CCC[C@@]12[C@H](C)O  46.6

CNOCC(C=O)C(N)=O  0.0
CNOCC1(C(N)=O)CO1  20.5
CNOCC1=C(N)OOC1  84.5

C/C=C1/SCC1(C)S  0.0
C/C=C1/SC1(C)CS  5.1
CC(S)=C=C(C)CS  14.1
CC#CC(C)(S)CS  15.0
CC1SCC2(C)[SH+][C-]12  35.5

Bc1[nH+]c(CN)oc1[O-]  0.0
BC1=NC(CN)OC1=O  10.1
BC(=C=O)/N=C(\O)CN  21.3
O=C1OC2C[NH2+][BH2-]C1=N2  22.9
BC1=N[C@H]2CN[C@]1(O)O2  31.4

CCCC(C(C)=O)P(C)N  0.0
CC(=O)C(C)CCP(C)N  0.2
C[C@H]1C[C@H](P(C)N)[C@@]1(C)O  14.5

CC(S)C(=O)OCBr  0.0
C/C(S)=C(/O)OCBr  23.1
C/C([SH2+])=C(/[O-])OCBr  50.3

C=C/C(C)=C1\CC(C)CC1=S  0.0
C=C/C(C)=C\C(=S)CC(=C)C  18.6
C=CC(C)=C=C(S)CC(=C)C  33.8
C=C(C)CC1=C(/C(C)=C\C)S1  42.8

O=C=C1[C@H]2CP[C@@H]1C2  0.0
CP/C=C/C=C=C=O  10.0
CPC1C=CC1=C=O  11.2
CPC1=CC=C1C=O  34.6
CPC(=O)C1=CC=C1  37.4

CCS/C(C)=N\C#N  0.0
CCN=C=NC(C)=S  8.0
C/C=N/C=N/C(C)=S  10.2
C=C(S)N=C=NCC  18.3
C/C(S)=N/C1=NC1C  31.3

C#C/C=C1\CCC1=S  0.0
C=C=CC1=CCC1=S  1.3
C1=CSC2=C(C=1)CC2  8.3
C=C=C[C@]12C[C@H]1C2=S  19.5